Loss of methanol, calculated barrier and reaction energy (electronic energies, gas phase; products apart; closed-shell steps only)

(barrier, reaction energy; kJ/mol)
C=C/C(N)=C(\C)C(F)OC>>C=CC(=N)/C(C)=C\F.CO  203 ± 3  94 ± 3
COCNC(C)F>>C=NC(C)F.CO  239 ± 2  73 ± 2
CC/N=C(\C)N(C)OC>>C=N/C(C)=N/CC.CO  249 ± 3  -57 ± 3
COCC(C)(O)Cl>>CC1(Cl)CO1.CO  310 ± 2  137 ± 2
CCC(NC)C(=O)OC>>CCC1C(=O)N1C.CO  317 ± 3  209 ± 3
CC1=C[C@H](C)[C@H]1CO>>CC1=CC(C)=C1.CO  403 ± 9  246 ± 1